Calculated reactions (electronic energies, gas phase; from a machine-learned potential, ±4 kJ/mol)

Reactions of CC(=O)OCC(=O)O/N=C/c1ccc(C#N)cc1
→ CC(=O)OCC(=O)O.N#Cc1ccc(C#N)cc1: Ea = 160 kJ/mol
→ C=C=O.N#Cc1ccc(/C=N/OC(=O)CO)cc1: Ea = 317 kJ/mol  (loss of ketene)

Reactions of C=NOC(=O)Cc1ccccc1
→ C#N.O=C(O)Cc1ccccc1: Ea = 145 kJ/mol  (loss of hydrogen cyanide)
→ O=C1CC2=C[C@@H]3C=C[C@H]2CN3O1: Ea = 282 kJ/mol
→ N=COC(=O)Cc1ccccc1: Ea = 336 kJ/mol
→ C=NOC(=O)/C=C1\C=CC=CC1: Ea = 375 kJ/mol  ([1,3] hydrogen shift)

Reactions of CC(=O)OCC(=O)O/N=C\S(C)=O
→ CC(=O)OCC(=O)O[S+](C)/C=N\[O-]: Ea = 163 kJ/mol  ([1,5] shift of a group)

Reactions of CC(=O)O/N=C/c1ccncc1
→ CC(=O)O.N#Cc1ccncc1: Ea = 163 kJ/mol  (loss of acetic acid)